Calculated reaction path (electronic energies, gas phase; machine-learned potential, ±0.5 kcal/mol)

C/C=C(/C)C(C)OC(C)=C=O → C/C=C(/C)C(C)C(=O)C(C)=O ([3,3] sigmatropic shift)

Reactant (Å):
C 1.7 0.6 -1.8
C 0.5 1.4 -1.2
C -0.1 1.2 -0.0
C -1.2 2.1 0.5
C 0.2 0.0 0.9
C 1.5 0.3 1.8
O 0.4 -1.2 0.3
C -0.7 -1.8 -0.3
C -1.6 -2.6 0.6
C -0.9 -1.5 -1.5
O -1.1 -1.3 -2.7
H 1.3 0.2 -2.7
H 2.5 1.3 -2.0
H 2.0 -0.2 -1.1
H 0.2 2.2 -1.8
H -2.1 1.5 0.5
H -1.0 2.4 1.5
H -1.3 2.9 -0.2
H -0.6 -0.1 1.6
H 1.7 -0.5 2.5
H 1.4 1.3 2.3
H 2.3 0.4 1.1
H -1.0 -3.5 1.0
H -2.4 -3.0 -0.0
H -2.0 -2.1 1.4

Transition state (Å), 30 kcal/mol above it:
C 1.5 0.6 -1.7
C 0.2 1.0 -1.1
C -0.1 1.1 0.3
C -1.5 1.6 0.6
C 0.6 0.4 1.3
C 2.1 0.3 1.5
O 0.4 -1.5 0.6
C -0.6 -1.7 -0.2
C -2.0 -2.0 0.4
C -0.6 -1.3 -1.5
O -0.5 -1.4 -2.7
H 1.4 0.4 -2.8
H 2.3 1.4 -1.6
H 1.9 -0.3 -1.2
H -0.5 1.5 -1.8
H -2.2 0.8 0.4
H -1.6 1.9 1.6
H -1.8 2.4 -0.0
H 0.1 0.4 2.2
H 2.3 -0.7 1.9
H 2.4 1.1 2.1
H 2.6 0.4 0.5
H -2.0 -3.0 0.8
H -2.8 -2.0 -0.4
H -2.3 -1.3 1.2

Product (Å), at -28 kcal/mol:
C 1.5 0.4 -1.6
C 0.1 0.6 -1.1
C -0.2 1.2 0.3
C -1.5 1.9 0.3
C 0.6 1.1 1.4
C 1.9 0.4 1.6
O 0.7 -2.1 0.1
C -0.4 -1.8 -0.2
C -1.6 -2.6 0.3
C -0.7 -0.7 -1.2
O -1.6 -0.9 -2.0
H 1.5 0.2 -2.6
H 2.1 1.3 -1.4
H 2.0 -0.4 -1.1
H -0.4 1.2 -1.8
H -2.3 1.2 -0.0
H -1.8 2.2 1.3
H -1.5 2.7 -0.3
H 0.1 1.5 2.3
H 1.8 -0.6 1.9
H 2.4 1.0 2.4
H 2.5 0.4 0.7
H -1.3 -3.4 0.9
H -2.2 -2.9 -0.5
H -2.2 -1.9 0.9

Changing bonds at start, saddle and product (Å; atoms numbered as listed): C5–O7 1.44, 2.04, 3.42; C2–C10 3.27, 2.42, 1.52


FCCOC1CC1 → C=CF.CCC=O

Reactant (Å):
F 2.0 1.2 -0.8
C 1.8 -0.2 -0.7
C 1.4 -0.5 0.7
O 0.2 0.1 1.2
C -0.9 -0.3 0.4
C -2.1 0.6 0.6
C -1.3 0.6 -0.7
H 2.7 -0.7 -0.9
H 1.1 -0.4 -1.4
H 2.2 -0.2 1.4
H 1.3 -1.6 0.8
H -1.1 -1.4 0.4
H -2.0 1.5 1.2
H -3.1 0.2 0.6
H -1.8 0.1 -1.6
H -0.7 1.4 -0.9

Transition state (Å), 66 kcal/mol above it:
F 2.0 1.2 -0.8
C 1.6 -0.1 -0.5
C 1.8 -0.5 0.8
O -0.0 -0.3 1.6
C -1.0 -0.5 0.8
C -2.0 0.5 0.3
C -1.1 0.6 -0.9
H 2.0 -0.8 -1.3
H 0.4 -0.1 -0.7
H 2.1 0.2 1.5
H 1.8 -1.5 1.0
H -1.1 -1.5 0.3
H -2.0 1.4 0.9
H -2.9 0.1 0.1
H -1.4 0.1 -1.8
H -0.5 1.5 -1.0

Product (Å), at -7 kcal/mol:
F 2.4 0.9 -1.1
C 2.6 -0.4 -0.7
C 2.2 -0.8 0.6
O -0.7 -0.7 2.1
C -1.4 -0.6 1.1
C -1.8 0.7 0.5
C -1.3 0.8 -1.0
H 3.0 -1.0 -1.4
H -0.2 0.8 -1.0
H 1.8 -0.1 1.3
H 2.4 -1.8 0.9
H -1.7 -1.5 0.6
H -1.4 1.5 1.1
H -2.9 0.7 0.5
H -1.6 -0.1 -1.5
H -1.7 1.7 -1.4

Bond lengths, start to saddle to product (Å; atoms in order): C2–H9 1.09, 1.28, 3.05; C3–O4 1.41, 1.97, 3.30; C5–C7 1.50, 1.97, 2.49; C7–H9 2.67, 1.55, 1.09


CN1CC(=O)COC1=O → CN1C(=O)OC[C@H]2O[C@H]21

Reactant (Å):
C -0.4 -1.8 -1.0
N -0.2 -0.5 -0.4
C 0.4 -0.5 0.9
C 1.0 0.8 1.2
O 1.8 1.0 2.1
C 0.4 1.9 0.4
O -0.9 1.6 -0.1
C -1.1 0.5 -0.7
O -2.0 0.3 -1.5
H -1.2 -2.4 -0.5
H -0.7 -1.7 -2.1
H 0.5 -2.4 -1.0
H 1.3 -1.2 0.9
H -0.3 -0.8 1.7
H 0.4 2.9 0.9
H 1.1 2.1 -0.5

Transition state (Å), 64 kcal/mol above it:
C -0.9 -1.9 -0.7
N -0.4 -0.6 -0.2
C 0.5 -0.5 0.7
C 1.1 0.8 1.1
O 1.2 1.1 2.4
C 0.6 1.8 0.1
O -0.8 1.7 -0.3
C -1.2 0.5 -0.7
O -2.1 0.3 -1.4
H -1.9 -2.1 -0.4
H -0.9 -1.9 -1.8
H -0.2 -2.7 -0.4
H 2.1 0.4 0.6
H 0.8 -1.4 1.3
H 0.7 2.8 0.6
H 1.2 1.9 -0.8

Product (Å), at 20 kcal/mol:
C -1.1 -1.9 -0.3
N -0.4 -0.7 -0.3
C 0.7 -0.5 0.6
C 1.3 0.8 0.7
O 0.5 0.4 1.8
C 0.8 1.9 -0.2
O -0.5 1.7 -0.6
C -1.1 0.4 -0.7
O -2.2 0.3 -1.3
H -1.9 -1.9 0.5
H -1.6 -2.1 -1.2
H -0.4 -2.7 -0.0
H 2.4 0.9 1.0
H 1.2 -1.4 0.8
H 0.8 2.8 0.3
H 1.5 1.9 -1.1

Bond lengths, start to saddle to product (Å; atoms in order): C3–H13 1.09, 1.83, 2.21; C3–O5 2.39, 2.39, 1.44; C4–H13 2.12, 1.18, 1.08